Partners for O/C=C/Cl: lowest computed barriers found (gas phase, electronic energies; reactants and products apart; ±2 kJ/mol)

formonitrile oxide: O=CC(Cl)/C=N\O, barrier 56 kJ/mol, ΔE -168 kJ/mol
1-methoxybutadiene: CO[C@H]1C=CC[C@H](O)[C@H]1Cl, barrier 102 kJ/mol, ΔE -178 kJ/mol
hydrogen sulfide: OC(S)CCl, barrier 185 kJ/mol, ΔE -95 kJ/mol
hydrogen bromide: OC(Br)CCl, barrier 107 kJ/mol, ΔE -97 kJ/mol
ozone: O[C@H]1OOO[C@@H]1Cl, barrier 2 kJ/mol, ΔE -256 kJ/mol
dimethylborane: CB(C)C(Cl)CO, barrier 16 kJ/mol, ΔE -148 kJ/mol
methanol: COC(O)CCl, barrier 203 kJ/mol, ΔE -109 kJ/mol
ethanol: CCOC(O)CCl, barrier 204 kJ/mol, ΔE -109 kJ/mol
boron trifluoride: F.FB(F)O/C=C/Cl, barrier 91 kJ/mol, ΔE 19 kJ/mol
nitrone: CN1C[C@H](Cl)[C@@H](O)O1, barrier 40 kJ/mol, ΔE -162 kJ/mol